Calculated reactions, lowest barriers found (gas phase, electronic energies; products apart; closed-shell steps only)

Reactions of CNC(=O)C(N)C=O
* CN=C=O.N/C=C/O, barrier 193 ± 2 kJ/mol   reaction energy +136 ± 2 kJ/mol
* CN[C@]1(O)N[C@@H]1C=O, barrier 247 ± 2 kJ/mol   reaction energy +165 ± 2 kJ/mol
* CN/C(O)=C(\N)C=O, barrier 251 ± 2 kJ/mol   reaction energy +22 ± 2 kJ/mol
* CNC(=O)[C@H]1N[C@@H]1O, barrier 287 ± 2 kJ/mol   reaction energy +78 ± 2 kJ/mol
* CNC(=O)/C(N)=C/O, barrier 305 ± 2 kJ/mol   reaction energy +20 ± 2 kJ/mol

* * *

Reactions of NCC(=O)NC[SiH3]
* NC/C(O)=N\C[SiH3], barrier 215 ± 2 kJ/mol   reaction energy +65 ± 2 kJ/mol
* C=[SiH2].N=C(O)CN, barrier 309 ± 2 kJ/mol   reaction energy +195 ± 2 kJ/mol
* N/C=C(\[O-])[NH2+]C[SiH3], barrier 320 ± 2 kJ/mol   reaction energy +188 ± 2 kJ/mol
* CN.O=C=NC[SiH3], barrier 390 ± 2 kJ/mol   reaction energy +92 ± 2 kJ/mol

* * *

Reactions of N[C@H](C(=O)NC[C@H]1CO1)c1ccccc1
* NC(C(=O)NCCC=O)c1ccccc1, barrier 284 ± 10 kJ/mol   reaction energy -95 ± 4 kJ/mol

* * *

Reactions of C=CC(N)C(=O)NCC(=O)O
* C=C[C@H](N)[C@]1(O)NCC(=O)O1, barrier 172 ± 3 kJ/mol   reaction energy +50 ± 3 kJ/mol
* C=CC(N)C(=O)OC(=O)CN, barrier 201 ± 3 kJ/mol   reaction energy +84 ± 3 kJ/mol
* C=CC(N)/C(O)=[NH+]/[CH2-].O=C=O, barrier 216 ± 3 kJ/mol   reaction energy +223 ± 3 kJ/mol
* C=CC(N)C1=NCC(O)(O)O1, barrier 221 ± 3 kJ/mol   reaction energy +94 ± 3 kJ/mol
* C=CC(N)/C(O)=N\CC(=O)O, barrier 229 ± 3 kJ/mol   reaction energy +82 ± 3 kJ/mol

* * *

Reactions of CC(=O)NCNC(=O)C(N)F
* C[C@]1(O)NCN=C([C@H](N)F)O1, barrier 188 ± 3 kJ/mol   reaction energy +103 ± 3 kJ/mol
* C=NC(=O)C(N)F.CC(=N)O, barrier 189 ± 3 kJ/mol   reaction energy +184 ± 3 kJ/mol
* CC(=O)NC/N=C(/O)C(N)F, barrier 219 ± 3 kJ/mol   reaction energy +70 ± 3 kJ/mol
* CC(=O)NCNC(=O)C=N.F, barrier 221 ± 3 kJ/mol   reaction energy +53 ± 3 kJ/mol
* CC(=O)NC(F)C(=O)NCN, barrier 285 ± 3 kJ/mol   reaction energy +20 ± 3 kJ/mol

* * *

Reactions of C=CCCNC(=O)C(N)C(F)F
* C=CC.C=NC(=O)C(N)C(F)F, barrier 255 ± 4 kJ/mol   reaction energy +160 ± 4 kJ/mol
* C=CCCN=C=O.NCC(F)F, barrier 417 ± 4 kJ/mol   reaction energy +91 ± 4 kJ/mol

* * *

Reactions of NCC(=O)NCS
* C=S.N=C(O)CN, barrier 164 ± 2 kJ/mol   reaction energy +148 ± 2 kJ/mol
* NCC1(O)NCS1, barrier 196 ± 2 kJ/mol   reaction energy +96 ± 2 kJ/mol
* C=S.NCC(N)=O, barrier 203 ± 2 kJ/mol   reaction energy +97 ± 2 kJ/mol
* C=N.NCC(=O)S, barrier 223 ± 2 kJ/mol   reaction energy +137 ± 2 kJ/mol
* C=NC(=O)CN.S, barrier 251 ± 2 kJ/mol   reaction energy +133 ± 2 kJ/mol
* CN.O=C=NCS, barrier 397 ± 2 kJ/mol   reaction energy +101 ± 2 kJ/mol

* * *

Reactions of CC(=O)NC(N)C(=O)NCC(F)F
* C/C([O-])=N/C([NH3+])C(=O)NCC(F)F, barrier 165 ± 4 kJ/mol   reaction energy +114 ± 4 kJ/mol
* C[C@]1(O)N[C@H](N)C(=O)N1CC(F)F, barrier 200 ± 4 kJ/mol   reaction energy +53 ± 4 kJ/mol
* C=C(O)NC(N)C(=O)NCC(F)F, barrier 282 ± 4 kJ/mol   reaction energy +109 ± 4 kJ/mol
* CC(N)=O.N=CC(=O)NCC(F)F, barrier 295 ± 4 kJ/mol   reaction energy +91 ± 4 kJ/mol
* CC(=O)N/C(N)=C(\[O-])[NH2+]CC(F)F, barrier 343 ± 4 kJ/mol   reaction energy +178 ± 4 kJ/mol
* C=C(F)F.CC(=O)NC(N)C(=N)O, barrier 353 ± 4 kJ/mol   reaction energy +166 ± 4 kJ/mol
* C.NC(N=C=O)C(=O)NCC(F)F, barrier 388 ± 4 kJ/mol   reaction energy +79 ± 4 kJ/mol